Lowest calculated barriers found (electronic energies, gas phase; reactants and products apart; closed-shell steps only; from a machine-learned potential)

Reactions of COC1=C(C)[C@H]2CC[C@@H]1C2

| product | reaction energy (kJ/mol) | barrier (kJ/mol) |
|---|---|---|
| C=C.COC1=CCC=C1C | 108 ± 2 | 192 ± 2 |
| COC1=CCC[C@H]2C[C@@]12C | 30 ± 2 | 258 ± 9 |
| C=C[C@@H]1CC=C(C)[C@H]1OC | 37 ± 2 | 334 ± 2 |

* * *

Reactions of CC1C(C#N)=CC1(C)C

| product | reaction energy (kJ/mol) | barrier (kJ/mol) |
|---|---|---|
| C/C=C(\C#N)C=C(C)C | -41 ± 3 | 145 ± 3 |
| C=CC(C)(C)C=C=C=N | 151 ± 3 | 307 ± 3 |
| C=C(C)C(C)C(=C)C#N | -18 ± 3 | 321 ± 9 |
| C[C@H]1C(=C=N)[C@H]2C[C@@]12C | 147 ± 3 | 426 ± 3 |

* * *

Reactions of N/C(F)=C1\CCCO1

| product | reaction energy (kJ/mol) | barrier (kJ/mol) |
|---|---|---|
| F.N=C=C1CCCO1 | 109 ± 2 | 262 ± 2 |
| N=C(F)C1CCCO1 | -42 ± 2 | 279 ± 2 |
| N=C(F)C1=CCCO1.[H][H] | 94 ± 2 | 303 ± 2 |
| C=C(OCC)C(=N)F | 19 ± 2 | 380 ± 2 |

* * *

Reactions of C/C(CC(=O)O)=N/O

| product | reaction energy (kJ/mol) | barrier (kJ/mol) |
|---|---|---|
| CC1=NOC(O)(O)C1 | 23 ± 2 | 170 ± 2 |
| CC1=NOC(=O)C1.O | 25 ± 2 | 196 ± 2 |
| C=C(C)NO.O=C=O | 35 ± 2 | 199 ± 2 |
| C/C(C=C(O)O)=N/O | 67 ± 2 | 288 ± 2 |
| C=C(CC(=O)O)NO | 59 ± 2 | 290 ± 2 |
| C=C(C)N=O.O=CO | 177 ± 2 | 323 ± 2 |
| CC(CC(=O)O)N=O | 69 ± 2 | 348 ± 2 |

* * *

Reactions of CP(C)C/C(=N/O)c1ccccc1

| product | reaction energy (kJ/mol) | barrier (kJ/mol) |
|---|---|---|
| CP(C)CC1=NO[C@H]2C=CC=C[C@H]12 | 126 ± 4 | 385 ± 10 |

* * *

Reactions of CCCCC(CC=N)SC

| product | reaction energy (kJ/mol) | barrier (kJ/mol) |
|---|---|---|
| CCCC/C=C\C=N.CS | 89 ± 3 | 283 ± 3 |
| CCCCC(C)SC.[C-]#[NH+] | 99 ± 3 | 365 ± 3 |

* * *

Reactions of C#CC(N)=C=C.OC1(O)CCC1

| product | reaction energy (kJ/mol) | barrier (kJ/mol) |
|---|---|---|
| C=C=C(N)C(=C)C1CC(O)(O)C1 | -179 ± 4 | 254 ± 9 |

* * *

Reactions of CC[C@](O)(F)[C@@H](C)N

| product | reaction energy (kJ/mol) | barrier (kJ/mol) |
|---|---|---|
| CCC(=O)C(C)N.F | 56 ± 2 | 183 ± 2 |
| C/C=C(\O)C(C)N.F | 90 ± 2 | 191 ± 2 |
| CC/C(O)=C(/C)N.F | 102 ± 2 | 251 ± 2 |
| CC/C(F)=C(\C)N.O | 94 ± 2 | 354 ± 2 |
| C/C=C(/F)C(C)N.O | 114 ± 2 | 355 ± 2 |
| CC.CC(N)C(=O)F | 47 ± 2 | 376 ± 2 |
| CCC(=O)F.CCN | 48 ± 2 | 379 ± 2 |